Lowest calculated barriers found (gas phase, electronic energies; products apart; closed-shell steps only; machine-learned potential, ±3 kJ/mol)

{
 "reactant": "BC1CN=C=C(C(=O)F)C1",
 "reactions_kj_mol": [
  {
   "product": "BC=C.C=C(C#N)C(=O)F",
   "barrier": 77,
   "reaction_energy": -39,
   "type": "retro-[4+2] cycloaddition"
  },
  {
   "product": "BC=C.C=NC#CC(=O)F",
   "barrier": 189,
   "reaction_energy": 135,
   "type": "retro-[4+2] cycloaddition"
  }
 ]
}

* * *

{
 "reactant": "C=C1C=N/C(=N\\O)C1",
 "reactions_kj_mol": [
  {
   "product": "C=C1[C]N/C(=N\\O)C1",
   "barrier": 353,
   "reaction_energy": 135,
   "type": "[1,2] hydrogen shift"
  },
  {
   "product": "ON=C=NC=C1CC1",
   "barrier": 394,
   "reaction_energy": 219,
   "type": "[1,5] shift of a group"
  }
 ]
}

* * *

{
 "reactant": "CC1(C)CC(=N)OC1(C)O",
 "reactions_kj_mol": [
  {
   "product": "CC(=O)C(C)(C)CC(N)=O",
   "barrier": 178,
   "reaction_energy": -37
  },
  {
   "product": "CC(=O)C(C)(C)CC(=N)O",
   "barrier": 205,
   "reaction_energy": 14
  },
  {
   "product": "C=C(O)C(C)(C)CC(N)=O",
   "barrier": 237,
   "reaction_energy": 12
  },
  {
   "product": "C=C(O)C(C)(C)CC(=N)O",
   "barrier": 251,
   "reaction_energy": 66
  },
  {
   "product": "CC(O)(O)C(C)(C)CC#N",
   "barrier": 284,
   "reaction_energy": 18
  },
  {
   "product": "CC1(C)C=C(N)OC1(C)O",
   "barrier": 320,
   "reaction_energy": 48,
   "type": "[1,3] hydrogen shift"
  },
  {
   "product": "C.CC1(C)CC(=N)OC1=O",
   "barrier": 367,
   "reaction_energy": 13,
   "type": "loss of methane"
  }
 ]
}